Calculated relative energies of isomers, kcal/mol (electronic energies, gas phase; best shapes found; machine-learned potential, ±0.4 kcal/mol)

isomer,energy
CN=C=CS,0.0
NCC#CS,6.6
C1NC12CS2,9.1
S/C=C1\CN1,13.8
C[NH+]=C=C[S-],18.5
S[C@@H]1[C@@H]2CN12,19.5

isomer,energy
C=C(CNC#N)OC,0.0
C=C(CN=C=N)OC,4.7
COC1(C)CN1C#N,11.9
CO[C@@]1(C)[C@@H]2C(=N)N21,38.9
COC1(C)CN=C=N1,49.4